Computed barriers for different R in [R]CC(=O)C=C(O)C=O ([1,5] hydrogen shift) (gas phase, electronic energies; lowest routes found; from a machine-learned potential, ±0.03 eV)

R = trimethylsilyl: C[Si](C)(C)CC(=O)/C=C(\O)C=O → C[Si](C)(C)C/C(O)=C/C(=O)C=O

R,barrier relative to R = H / eV,reaction energy / eV
methylsulfonyl,-0.12,0.03
methoxy,-0.05,0.10
2-thienyl,-0.01,0.01
H,0.00,0.01
trimethylsilyl,0.01,0.04
amino,0.02,0.05
(R = H: 0.31 eV)